Computed reactions, easiest found (electronic energies, gas phase; relative to separate molecules; machine-learned potential, ±0.9 kcal/mol)

Reactions of NC(O)C#CS.Oc1cs[nH]c1=S

| product | reaction energy (kcal/mol) | barrier (kcal/mol) | kind |
|---|---|---|---|
| N[C@H](O)C(=C=S)[C@]1(S)NSC=C1O | -7 | 21 | addition |
| N[C@H](O)C(=C=S)[C@@]1(O)CSNC1=S | -24 | 21 | addition |
| N[C@H](O)C(=C=S)[C@]1(O)CSNC1=S | -26 | 22 | addition |
| N[C@H](O)C(=C=S)[C@@H]1SNC(=S)[C@H]1O | -21 | 29 | addition |
| N[C@H](O)/C(=C\S)[C@H]1SNC(=S)C1=O | -31 | 29 | addition |
| N[C@H](O)/C(=C\S)[C@@H]1SNC(=S)C1=O | -32 | 29 | addition |
| NC(O)=C=C(S)C1(O)CSNC1=S | -19 | 37 | addition |
| NC(O)=C=C(S)SC1NSC=C1O | 1 | 38 | addition |